Calculated relative energies of isomers, kcal/mol (electronic energies, gas phase; best shapes found; ±0.6 kcal/mol)

C[C@H]1C(=N)NC(=O)[C@H]1C < C[C@@H](C#N)[C@H](C)C(N)=O < C[C@H]1C(=N)OC(=N)[C@H]1C < C[C@@H](C#N)[C@H](C)C(=N)O < CC=C=NN/C(O)=C\C
0.0, 4.9, 17.5, 17.7, 84.1